Calculated relative energies of isomers, kcal/mol (gas phase, electronic energies; best shapes found; ±0.4 kcal/mol)

CC(C)C(=O)C(C)(C)C  0.0
CC(C)=C(O)C(C)(C)C  16.0
COC(=C(C)C)C(C)C  27.1